Substituent effects on [R]C1CCC1, computed (gas phase, no zero-point energy; closed-shell steps only; lowest routes found)

R = propynyl: CC#CC1CCC1 → C=C(C#CC)CC

barrier, kcal/mol
CP(C)C1CCC1 → C=C(CC)P(C)C: 76 ± 2
C1CCC1 → C=CCC: 77 ± 2
NCC1CCC1 → C=C(CC)CN: 78 ± 2
FCC1CCC1 → C=C(CC)CF: 78 ± 2
C1CC(C2CC2)C1 → C=C(CC)C1CC1: 78 ± 2
COCC1CCC1 → C=C(CC)COC: 78 ± 2
CC(=O)CC1CCC1 → C=C(CC)CC(C)=O: 79 ± 2
ClCC1CCC1 → C=C(CC)CCl: 79 ± 2
C=CCC1CCC1 → C=CCC(=C)CC: 80 ± 2
COc1ccc(C2CCC2)cc1 → C=C(CC)c1ccc(OC)cc1: 80 ± 2
c1cc(C2CCC2)ccn1 → C=C(CC)c1ccncc1: 80 ± 2
c1csc(C2CCC2)c1 → C=C(CC)c1cccs1: 80 ± 2
FC(F)(F)c1ccc(C2CCC2)cc1 → C=C(CC)c1ccc(C(F)(F)F)cc1: 80 ± 2
CC#CC1CCC1 → C=C(C#CC)CC: 81 ± 2
C#CC1CCC1 → C#CC(=C)CC: 82 ± 2
BrC1CCC1 → C=C(Br)CC: 83 ± 2
ClC1CCC1 → C=C(Cl)CC: 84 ± 2